Addition: 6 computed examples (gas phase, electronic energies; relative to separate molecules; closed-shell steps only; ±4 kJ/mol)

(barrier, reaction energy; kJ/mol)
O/C=C/C1NO1.O=CC=C=CCl → O=C[C@H]([C@@H](C=O)/C=C/Cl)[C@H]1NO1: 122, -167
CC#CPO.N#CC=C1C=C1 → CC#CP(O)C(=N)C=C1C=C1: 184, -69
C#CC(N)C=O.OC/C(O)=C\S → C=C([C@H](N)C=O)[C@@](O)(C=S)CO: 86, -158
C=CC/N=C/P.O=C(S)CCO → C=CC/N=C/POC(S)CCO: 261, -43
C=CC1=NON1C.NOC1=CN1 → C=C[C@]1([C@]2(ON)C=N2)NON1C: 105, -167
C=NOC1=CC1.CSNNS → CSNN(S)CNOC1=CC1: 198, -56